Calculated reactions, lowest barriers found (gas phase, electronic energies; products apart; closed-shell steps only; machine-learned potential, ±0.6 kcal/mol)

Reactant: C[BH2-][O+](C)COC(C)=O
Product: C.CBOCOC(C)=O
Reaction energy: -43.9 kcal/mol
Barrier: 64.1 kcal/mol